Computed reactions, easiest found (electronic energies, gas phase; products apart; closed-shell steps only)

reaction, barrier, reaction energy (kJ/mol)
CN=C=NC#COC>>CN=C=NC(C)=C=O  205 ± 9  -180 ± 2
CN=C=NC#COC>>COC=C=NC1=NC1  295 ± 2  44 ± 2
CN=C=NC#COC>>C#COC.C=NC#N  321 ± 2  39 ± 2
C[SiH](O)C1(C=N)CCC1>>C.N=CC1([SiH]=O)CCC1  283 ± 3  185 ± 3
C[SiH](O)C1(C=N)CCC1>>C=CC/C(=C\N)[SiH](C)O  291 ± 9  -26 ± 3
C[SiH](O)C1(C=N)CCC1>>C=N.C[SiH](O)C1=CCC1  355 ± 3  134 ± 3
C[SiH](O)C1(C=N)CCC1>>C#N.C[SiH](O)C1CCC1  433 ± 9  53 ± 3
CC(=N)/C(S)=C1\NC(=O)C1=O>>C/C(N)=C(\S)C1=NC(=O)C1=O  41 ± 3  -7 ± 3
CC(=N)/C(S)=C1\NC(=O)C1=O>>CC(=N)C(=S)C1=C(O)C(=O)N1  86 ± 3  67 ± 3
CC(=N)/C(S)=C1\NC(=O)C1=O>>CC1=C(S)C(=C=O)NC(=O)N1  283 ± 3  -63 ± 3
CC(=N)/C(S)=C1\NC(=O)C1=O>>CC(=N)/C(S)=C1\N=C(O)C1=O  284 ± 3  74 ± 3
COC(O)(O)Cl>>COC(=O)O.Cl  52 ± 2  -48 ± 2
COC(O)(O)Cl>>COC(=O)Cl.O  184 ± 2  -6 ± 2
COC(O)(O)Cl>>CO.O=C(O)Cl  185 ± 2  16 ± 2
COC(O)(O)Cl>>CCl.O=C(O)O  229 ± 2  -65 ± 2
CCC(N)(NN)C(C)=N>>CC/C(=N/N)C(C)=N.N  229 ± 3  20 ± 3
CCC(N)(NN)C(C)=N>>CCC(=N)C(C)=N.NN  245 ± 3  66 ± 3
CCC(N)(NN)C(C)=N>>CCC([NH3+])([N-]N)C(C)=N  247 ± 3  227 ± 3
CCC(N)(NN)C(C)=N>>CC/C(N)=N\N.CC=N  327 ± 3  49 ± 3
CCC(N)(NN)C(C)=N>>C/C=C(\NN)C(C)=N.N  331 ± 3  64 ± 3
C=C(C)/C(=C\CF)CC(=S)Cl>>CC(C)=C(/C=C/F)CC(=S)Cl  147 ± 3  -13 ± 3
C=C(C)/C(=C\CF)CC(=S)Cl>>CC1=C(CC(=S)Cl)C(CF)C1  166 ± 3  7 ± 3
C=C(C)/C(=C\CF)CC(=S)Cl>>C=C(C)[C@@]1(/C=C\F)C[C@@]1(S)Cl  213 ± 3  57 ± 3
C=C(C)/C(=C\CF)CC(=S)Cl>>CC1(C)SC(Cl)=C/C1=C/CF  232 ± 3  -75 ± 3
C=C(C)/C(=C\CF)CC(=S)Cl>>CC1=C2C[C@@](Cl)(SC1)[C@H]2CF  233 ± 3  118 ± 3
C=C(C)/C(=C\CF)CC(=S)Cl>>C=C(C)[C@@H]1C=C(Cl)S[C@@H]1CF  256 ± 3  -52 ± 3
C=C(C)/C(=C\CF)CC(=S)Cl>>C=C/C(CC(=S)Cl)=C(/C)CF  277 ± 3  -3 ± 3
CC#CC(=O)C(N)(CN)SC>>CC#C[C@@]1(SC)O[C@]1(N)CN  162 ± 3  89 ± 3
CC#CC(=O)C(N)(CN)SC>>CC#CC(=O)C(=N)CN.CS  220 ± 3  91 ± 3
CC#CC(=O)C(N)(CN)SC>>CC=C=C=O.CSC(=N)CN  231 ± 3  95 ± 3
CC#CC(=O)C(N)(CN)SC>>C=C=C=C(O)C(N)(CN)SC  263 ± 3  74 ± 3
CC#CC(=O)C(N)(CN)SC>>CSC1(CN)NC(C)=CC1=O  343 ± 9  -154 ± 3
CC#CC(=O)C(N)(CN)SC>>CSC1(N)CNC(C)=CC1=O  354 ± 3  -160 ± 3
CC#CC(=O)C(N)(CN)SC>>C/C=C1/NC(CN)(SC)C1=O  371 ± 3  -24 ± 3
CC(C)(C)C#CCF>>C=C=C(F)C(C)(C)C  271 ± 2  -1 ± 2
CC(C)(C)C#CCF>>CC(C)(C)C1=C(F)C1  333 ± 9  90 ± 2
CC(C)(C)C#CCF>>CC1=C(CF)C1(C)C  351 ± 2  63 ± 2
CC(C)(C)C#CCF>>CC1(C)C/C1=C/CF  404 ± 2  15 ± 2
CC(C)(C)C#CCF>>C#CCF.C=C(C)C  418 ± 2  115 ± 2
CC(C)(C)C#CCF>>C=C=C=C(C)C.CF  456 ± 2  127 ± 3